Easiest computed reactions found for NCC1CO1, by partner (electronic energies, gas phase; relative to separate molecules; closed-shell steps only)

- hydrogen bromide → NCC(Br)CO (barrier 24.1 ± 0.4 kcal/mol, reaction energy -33.2 ± 0.5 kcal/mol)
- methylamine → CNC(CN)CO (barrier 46.4 ± 0.6 kcal/mol, reaction energy -33.1 ± 0.5 kcal/mol)
- 2-methoxybutadiene → CO/C(C)=C/C[C@@H](N)[C@@H]1CO1 (barrier 54.6 ± 2.1 kcal/mol, reaction energy -24.3 ± 0.8 kcal/mol)
- 1-methoxybutadiene → CO/C=C/CCNCC1CO1 (barrier 57.0 ± 0.8 kcal/mol, reaction energy -9.1 ± 0.8 kcal/mol)
- isoprene → C/C=C(/C)C[C@@H]1O[C@H]1CN (barrier 58.0 ± 0.7 kcal/mol, reaction energy -24.5 ± 0.7 kcal/mol)
- methyl vinyl ether → COCCNCC1CO1 (barrier 92.2 ± 0.7 kcal/mol, reaction energy -14.7 ± 0.6 kcal/mol)